Calculated reaction energies (electronic energies, gas phase; products apart; ±0.7 kcal/mol)

{"reactant": "C=C/C(=C(/N)Br)C1NC1=C", "reactions_kcal_mol": [{"product": "N/C(Br)=C1/CCCC2=NC21", "reaction_energy": -15.2}]}

{"reactant": "CC[C@@H]1SCC(=S)C[C@H]1F", "reactions_kcal_mol": [{"product": "C=C(S)CC(F)C(=S)CC", "reaction_energy": 18.0}, {"product": "CCC1C=CC(=S)CS1.F", "reaction_energy": 10.0, "type": "loss of hydrogen fluoride"}, {"product": "C=C1C[C@@H](F)[C@H](CC)SS1", "reaction_energy": 0.1, "type": "[1,3] shift of a group"}, {"product": "CC[C@@H]1SCC(S)=C[C@H]1F", "reaction_energy": 2.9, "type": "[1,3] hydrogen shift"}, {"product": "CCC1=CCC(=S)CS1.F", "reaction_energy": 10.4, "type": "loss of hydrogen fluoride"}, {"product": "C=C(F)C(CC)SCC=S", "reaction_energy": 24.6}, {"product": "C[C@@H]1CSCC(=S)C[C@H]1F", "reaction_energy": 3.3}]}

{"reactant": "C=N[C@@](C)(Br)[C@@H]([SiH3])OC", "reactions_kcal_mol": [{"product": "Br.C=NC(=C)C([SiH3])OC", "reaction_energy": 21.8, "type": "loss of hydrogen bromide"}, {"product": "CO[C@@H]1[SiH2]N(C)[C@@]1(C)Br", "reaction_energy": -20.2}, {"product": "C/N=C(/C)Br.COC=[SiH2]", "reaction_energy": 34.8}, {"product": "C=NC(C)(Br)C[SiH2]OC", "reaction_energy": -43.2}]}

{"reactant": "O=C(NC#CO)N1C=C(S)C1", "reactions_kcal_mol": [{"product": "C=C(S)/C=N/C(=O)NC#CO", "reaction_energy": -20.0, "type": "ring opening"}, {"product": "OC#C/N=C(/O)N1C=C(S)C1", "reaction_energy": 9.5, "type": "[1,3] hydrogen shift"}, {"product": "O=C([NH+]=C=C[O-])N1C=C(S)C1", "reaction_energy": -0.9, "type": "[1,2] hydrogen shift"}, {"product": "Oc1cnc(N2C=C(S)C2)o1", "reaction_energy": -33.6}]}